Calculated reactions, lowest barriers found (gas phase, electronic energies; products apart, ions in contact; closed-shell steps only)

**CCC(=N)S/C(C)=N\C**

| product | barrier (kJ/mol) | reaction energy (kJ/mol) | kind |
|---|---|---|---|
| CCC(=S)N/C(C)=N\C | 110 ± 3 | -31 ± 3 | [1,3] shift of a group |
| C=C=NC.CCC(N)=S | 169 ± 3 | 87 ± 3 |  |
| C=C(NC)SC(=N)CC | 277 ± 3 | 14 ± 3 | [1,3] hydrogen shift |

**CNCC/C=C(\C)C#CO**

| product | barrier (kJ/mol) | reaction energy (kJ/mol) | kind |
|---|---|---|---|
| CN[C@@H]1C[C@H]1C(C)=C=CO | 293 ± 3 | -4 ± 3 |  |

**C[C@@H]1COCC[C@H]1C(=O)F**

| product | barrier (kJ/mol) | reaction energy (kJ/mol) | kind |
|---|---|---|---|
| C=CCOCC/C=C(/O)F | 304 ± 3 | 200 ± 3 |  |
| C=C[C@@H](C(=O)F)[C@H](C)CO | 343 ± 3 | 63 ± 3 |  |
| C/C=C\OCC/C=C(\O)F | 355 ± 3 | 161 ± 3 |  |
| CC1COCC/C1=C(\O)F | 363 ± 3 | 105 ± 3 | [1,3] hydrogen shift |
| CC[C@@H](C(=O)F)[C@H](C)C=O | 385 ± 9 | 15 ± 3 |  |
| CC(C)C(CC=O)C(=O)F | 386 ± 9 | 5 ± 3 |  |
| O=C[C@@H]1CCOC[C@H]1CF | 475 ± 3 | 93 ± 3 |  |

**NC=C=NC(F)(Cl)C=S**

| product | barrier (kJ/mol) | reaction energy (kJ/mol) | kind |
|---|---|---|---|
| N#CC(N)S/C=C(\F)Cl | 55 ± 3 | -108 ± 3 | [3,3] sigmatropic shift |
| F/C(Cl)=C/[S-].N#CC=[NH2+] | 107 ± 9 | 86 ± 9 | dissociation |
| N/C=C(Cl)\N=C(\F)C=S | 145 ± 3 | -102 ± 3 | [1,3] shift of a group |
| FC1(Cl)CSNC=C=N1 | 277 ± 3 | 4 ± 3 |  |